Isomers by computed energy, kcal/mol (gas phase, no zero-point energy; best shapes found)

C/[O+]=C\CCO < C/[O+]=C/C(C)O < C=[O+]CC(C)O < COCCC=[OH+]
0.0, 2.8 ± 0.3, 5.3 ± 0.2, 7.4 ± 0.2

C=C1C(=O)SC=C(C)C1Br < C=C1C(Br)=C(C)[C@H]2S[C@@]12O < C=C(C=O)/C(Br)=C(/C)C=S < C=C1C=[S+]C([O-])=C(C)C1Br
0.0, 13.8 ± 0.7, 26.1 ± 0.7, 41.8 ± 2.1

C=C(C)[SiH](N)C(C)C < CC(C)N[Si@H]1C[C@H]1C < CC(C)[SiH]1NC1(C)C < C[C-](C)/[NH+]=[SiH]/C(C)C
0.0, 24.9 ± 0.6, 26.6 ± 0.6, 40.3 ± 0.6

CNCN1NC1F < CNCN(F)C=N < CNC/N=C\NF < CNC/N=[NH+]/[CH-]F
0.0, 12.3 ± 0.5, 15.0 ± 0.5, 15.2 ± 0.5

C#C/C(=C\N/C=N\C)NC < C#CC(NC)(NC)C1C=N1 < C#C[C@]1(NC)[C@H]2N[C@H]2N1C < C=C1N(C)[C@]12[C@H]1N[C@H]1N2C
0.0, 32.4 ± 0.7, 33.5 ± 0.7, 37.4 ± 0.7

C=C(C)C(=O)N(C)NCS < C=C(C)C1(O)SCNN1C < C=[N+](NCS)C([O-])=C(C)C
0.0, 4.5 ± 0.7, 38.1 ± 0.7

O=N[C@]1(F)N[C@H]2C[C@]1(F)SS2 < O=N[C@]1(F)N=CC[C@]1(F)SS < O=N[C@]1(F)NC=C[C@]1(F)SS
0.0, 9.2 ± 0.8, 11.8 ± 0.8

NC(=O)NCCCP < NCCCPC(N)=O < NC1(O)NCCCP1 < N=C(O)PCCCN
0.0, 8.9 ± 0.6, 12.5 ± 0.6, 20.8 ± 0.6

C#CC(=O)CC=C=C < C#CC1=C(C=C)CO1 < C#CC1=C(CO)C=C1 < C#CC12CC=C1CO2
0.0, 6.3 ± 0.3, 36.1 ± 0.3, 46.9 ± 0.3

C[C@H]1C[C@@H](C)[C@](C)(O)C1 < CCCC(C)CC(C)=O < CCCC(C)/C=C(/C)O < C=C(O)CC(C)CCC
0.0, 2.8 ± 0.4, 12.9 ± 0.4, 14.0 ± 0.4